Calculated barriers (electronic energies, gas phase; closed-shell steps only)

C=CN(Br)C(C#CO)ON
  NOC=C=C(O)C/C=N\Br   Ea = 33.7 ± 0.7 kcal/mol  ([3,3] sigmatropic shift)
  NOC1C(=C=O)CCN1Br   Ea = 61.1 ± 0.8 kcal/mol
  C=CN(Br)C(C=C=O)ON   Ea = 62.5 ± 0.7 kcal/mol

C/C(=C\F)[C@@]1(F)C[C@@H]1F
  CC1=C(F)[C@@H](F)C[C@@H]1F   Ea = 49.5 ± 0.6 kcal/mol  ([1,3] shift of a group)
  C=C(F)/C(F)=C(/C)CF   Ea = 56.2 ± 2.1 kcal/mol
  C/C(=C\F)C1=CC1F.F   Ea = 69.2 ± 0.6 kcal/mol  (loss of hydrogen fluoride)
  C/C(=C\F)C1(F)C=C1.F   Ea = 75.0 ± 0.6 kcal/mol  (loss of hydrogen fluoride)

CC1=N[C@@H](C)[C@](F)(S)ONB1
  C/C(=N/C(C)C(=O)F)B(N)S   Ea = 31.3 ± 0.8 kcal/mol
  C/C(BNO)=N/C(C)C(F)=S   Ea = 42.2 ± 0.8 kcal/mol
  CC1=NC(C)C(=S)ONB1.F   Ea = 45.9 ± 0.8 kcal/mol  (loss of hydrogen fluoride)
  C=C1BNO[C@@](F)(S)[C@H](C)N1   Ea = 63.3 ± 0.8 kcal/mol  ([1,3] hydrogen shift)
  C/C=N\C(C)BNOC(F)=S   Ea = 64.1 ± 0.8 kcal/mol

CC(N)=C=NCCBr
  C=CBr.CC(N)C#N   Ea = 37.6 ± 0.6 kcal/mol
  CC(=N)/C=N/CCBr   Ea = 46.6 ± 0.6 kcal/mol  ([1,3] hydrogen shift)
  Br.C=CN=C=C(C)N   Ea = 61.8 ± 0.6 kcal/mol  (loss of hydrogen bromide)
  C=C=C=NCCBr.N   Ea = 75.9 ± 0.6 kcal/mol  (loss of ammonia)

Cc1[siH]oc(Cl)c1N
  CC1[Si-]=[O+]C(Cl)=C1N   Ea = 15.2 ± 0.6 kcal/mol  ([1,2] hydrogen shift)
  CC1=[Si-]OC(Cl)C1=[NH2+]   Ea = 40.6 ± 0.6 kcal/mol  (hydrogen shift)
  N/C(C(=O)Cl)=C1\C[SiH2]1   Ea = 56.6 ± 0.6 kcal/mol

CCC(BO)=C=N
  CCC#CNBO   Ea = 37.8 ± 0.5 kcal/mol  ([1,3] shift of a group)
  C=C.NC#CBO   Ea = 61.9 ± 0.5 kcal/mol  (loss of ethylene)
  CCC(BO)C#N   Ea = 64.0 ± 0.5 kcal/mol
  C/C=C(/BO)C#N.[H][H]   Ea = 69.6 ± 0.5 kcal/mol  (loss of hydrogen)

NN/C=N/CO
  C=O.N=CNN   Ea = 46.9 ± 0.4 kcal/mol  (loss of formaldehyde)
  N/N=C/NCO   Ea = 50.5 ± 0.4 kcal/mol  ([1,3] hydrogen shift)
  C=NC(O)NN   Ea = 58.3 ± 0.4 kcal/mol  ([1,3] shift of a group)

C[C@@H]1NCC(C)(C)[C@]1(N)O
  CC1NCC(C)(C)C1=N.O   Ea = 53.9 ± 0.7 kcal/mol  (loss of water)